Lowest calculated barriers found (gas phase, electronic energies; products apart; ±0.5 kcal/mol)

{
 "reactant": "C[C@@H](Br)[C@](C)(O)F",
 "reactions_kcal_mol": [
  {
   "product": "CC(=O)C(C)Br.F",
   "barrier": 43,
   "reaction_energy": 11,
   "type": "loss of hydrogen fluoride"
  },
  {
   "product": "CC(=O)F.CCBr",
   "barrier": 89,
   "reaction_energy": 7
  },
  {
   "product": "C.CC(Br)C(=O)F",
   "barrier": 90,
   "reaction_energy": 9,
   "type": "loss of methane"
  }
 ]
}